Partners for COC1=CC(=O)OC1=O: lowest calculated barriers found (electronic energies, gas phase; relative to separate molecules)

methylborane: CBOC1OC(=O)C=C1OC, barrier 6.0 ± 0.8 kcal/mol, ΔE -48.1 ± 0.8 kcal/mol
ozone: CO[C@]12OOO[C@H]1C(=O)OC2=O, barrier 6.7 ± 0.5 kcal/mol, ΔE -42.6 ± 0.6 kcal/mol
dimethylborane: CO[C@H]1C(=O)OC(=O)[C@@H]1B(C)C, barrier 10.0 ± 0.8 kcal/mol, ΔE -26.8 ± 0.8 kcal/mol
formonitrile oxide: CO[C@]12ON=C[C@H]1C(=O)OC2=O, barrier 12.0 ± 0.9 kcal/mol, ΔE -38.4 ± 0.8 kcal/mol
cyclopentadiene: CO[C@]12C(=O)OC(=O)[C@H]1[C@@H]1C=C[C@H]2C1, barrier 16.9 ± 0.6 kcal/mol, ΔE -23.6 ± 0.6 kcal/mol
vinyl alcohol: COC1=CC(O)(CC=O)OC1=O, barrier 21.6 ± 0.5 kcal/mol, ΔE -13.8 ± 0.5 kcal/mol
1-methoxybutadiene: CO[C@H]1C=CC[C@@]2(OC)C(=O)OC(=O)[C@@H]12, barrier 21.8 ± 0.6 kcal/mol, ΔE -31.3 ± 0.6 kcal/mol
hydrogen chloride: COC1=CC(O)(Cl)OC1=O, barrier 30.1 ± 0.7 kcal/mol, ΔE 5.7 ± 0.7 kcal/mol
aniline: CO[C@]12C(=O)OC(=O)[C@H]1[C@@]1(N)C=C[C@@H]2C=C1, barrier 30.5 ± 1.1 kcal/mol, ΔE 7.7 ± 1.1 kcal/mol
ethanol: CCOC1(O)OC(=O)C=C1OC, barrier 34.6 ± 0.5 kcal/mol, ΔE -7.0 ± 0.5 kcal/mol
phenol: CO[C@]1([C@@H]2C=CC=CC2=O)CC(=O)OC1=O, barrier 36.1 ± 0.7 kcal/mol, ΔE 0.8 ± 0.6 kcal/mol
methanethiol: COC1=CC(=O)OC1(O)SC, barrier 39.8 ± 0.8 kcal/mol, ΔE -5.5 ± 0.8 kcal/mol
silane: COC1=CC(=O)OC1O[SiH3], barrier 39.9 ± 0.7 kcal/mol, ΔE -32.8 ± 0.7 kcal/mol